Retro-[4+2] cycloaddition: 6 computed examples (gas phase, electronic energies; ±3 kJ/mol)

(barrier; kJ/mol)
O=C1CC(=O)N=C=N1 → C=C=O.N#CN=C=O: 54
C#CC1=C=CC(C)ON1 → C#CC(=N)C#C.CC=O: 80
S=C1OC=NSN1CS → O=CN=S.S=C=NCS: 145
CN1CC(N(C)[SiH3])=C=CS1 → C=NC.CN([SiH3])C#CC=S: 168
CC1(NS)CCOC=N1 → C/C(=N/C=O)NS.C=C: 209
C[C@H]1SCC2=N[C@]21CBr → C=C1N=C1CBr.CC=S: 221